Loss of hydrogen: 12 computed examples (gas phase, electronic energies; products apart; closed-shell steps only; ±0.5 kcal/mol)

barrier, reaction energy in kcal/mol
C[BH2-]C=C=[N+](C)C>>CBC#CN(C)C.[H][H]  27.2  -0.5
C=C(CO)C[SiH2]C>>C=C1CO[SiH](C)C1.[H][H]  41.8  -10.8
OC1=C(S)CCN=C1>>[H][H].[OH+]=C1C=NCC=C1[S-]  63.4  +59.2
C/N=C\CF>>C=N/C=C/F.[H][H]  64.9  +32.1
C/N=C(\C)CCl>>C=NC(=C)CCl.[H][H]  67.9  +37.7
C/N=C(\C)N(C)C>>C=NC(=C)N(C)C.[H][H]  70.0  +41.9
C/N=C(/C)C(F)F>>C=NC(C)=C(F)F.[H][H]  71.9  +40.5
C/C([SiH3])=C(\C)C(C)C>>CC1=C(C)C(C)C[SiH2]1.[H][H]  76.9  +8.2
O=CC(CCS)CNO>>O=CC(/C=C\[S-])C[NH2+]O.[H][H]  83.0  +42.6
CC[C@H](C)[C@H](C)CS>>CC[C@H](C)[C@H](C)C=S.[H][H]  85.5  +33.3
C/N=C(/C)C(F)F>>C=NC(=C)C(F)F.[H][H]  88.3  +35.2
CC(C)(N)B(N)C(O)F>>CC(C)(N)B(N)C(=O)F.[H][H]  88.6  +9.6